Calculated reaction energies (gas phase, electronic energies; closed-shell steps only; from a machine-learned potential, ±0.6 kcal/mol)

Start: CC1=C[C@@H](N)[C@H](F)O1

| product | reaction energy (kcal/mol) | kind |
|---|---|---|
| C=C(C)OC(F)C=N | 19.9 |  |
| CC(=O)C/C(N)=C\F | 5.2 |  |